Calculated reaction path (gas phase, no zero-point energy; from a machine-learned potential, ±2 kJ/mol)

COC1NNC1=O → COC=N.N=C=O (retro-[2+2] cycloaddition)

Reactant (Å):
C 1.9 -0.7 -0.5
O 0.6 -1.0 0.1
C -0.4 -0.2 -0.3
N -1.7 -0.6 0.3
N -1.6 0.6 1.2
C -0.5 1.1 0.5
O -0.0 2.2 0.4
H 1.8 -0.7 -1.6
H 2.6 -1.4 -0.2
H 2.2 0.3 -0.2
H -0.5 -0.1 -1.4
H -1.5 -1.4 1.0
H -2.5 1.2 1.2

Transition state (Å), 176 kJ/mol above it:
C 1.8 -0.6 -0.2
O 0.5 -1.2 -0.0
C -0.5 -0.4 -0.6
N -1.8 -0.7 -0.2
N -1.3 0.7 1.4
C -0.7 1.0 0.3
O -0.4 2.1 -0.2
H 2.0 -0.4 -1.3
H 2.5 -1.4 0.1
H 1.9 0.3 0.4
H -0.3 -0.1 -1.6
H -1.8 -1.3 0.6
H -1.7 1.5 1.9

Product (Å), at -146 kJ/mol:
C 1.8 -1.0 -0.7
O 0.6 -1.4 0.1
C -0.5 -0.8 -0.2
N -1.6 -1.0 0.4
N -1.8 2.1 1.1
C -0.6 2.2 0.7
O 0.5 2.3 0.4
H 1.7 -1.2 -1.7
H 2.6 -1.4 -0.2
H 1.8 0.1 -0.6
H -0.5 -0.1 -1.0
H -1.5 -1.7 1.1
H -2.3 1.3 1.0

Bond lengths, start to saddle to product (Å; atoms in order): C3-C6 1.55, 1.67, 3.12; N4-N5 1.47, 2.18, 3.20